Lowest calculated barriers found (electronic energies, gas phase; reactants and products apart; closed-shell steps only; machine-learned potential)

From C=N[C@@]1(S)C(=S)[C@@]1(N)O
  C=[NH+]/C(S)=C(/[S-])C(N)=O   barrier 4.4 ± 0.7 kcal/mol; ΔE -52.0 ± 0.7 kcal/mol
  C=N/C(S)=C(/[S-])C(=[NH2+])O   barrier 4.9 ± 0.6 kcal/mol; ΔE -49.0 ± 0.8 kcal/mol  (ring opening)
  C=N/C(S)=C(\[S-])C(=[NH2+])O   barrier 10.7 ± 0.7 kcal/mol; ΔE -32.0 ± 0.8 kcal/mol  (ring opening)

From NCC1CCO1
  C=CCN.C=O   barrier 62.2 ± 0.4 kcal/mol; ΔE 13.1 ± 0.4 kcal/mol  (retro-[2+2] cycloaddition)
  C=C.NCC=O   barrier 64.0 ± 0.4 kcal/mol; ΔE 6.8 ± 0.4 kcal/mol  (retro-[2+2] cycloaddition)
  OCCC1[CH-][NH2+]1   barrier 67.1 ± 0.4 kcal/mol; ΔE 47.0 ± 0.4 kcal/mol
  OCCC1CN1   barrier 67.4 ± 0.4 kcal/mol; ΔE 0.5 ± 0.4 kcal/mol
  N/C=C\CCO   barrier 67.8 ± 0.4 kcal/mol; ΔE -14.3 ± 0.4 kcal/mol
  NCC1[CH-]C[OH+]1   barrier 89.0 ± 0.4 kcal/mol; ΔE 78.7 ± 0.5 kcal/mol  (hydrogen shift)
  C=CC(O)CN   barrier 93.7 ± 0.4 kcal/mol; ΔE -11.0 ± 0.4 kcal/mol

From S=NC#CC12NN1[C]O2
  N#COC(=N)C#CN=S   barrier 6.1 ± 2.1 kcal/mol; ΔE -95.0 ± 2.1 kcal/mol
  [S-]N=C=C=C1NN=C=[O+]1   barrier 9.2 ± 2.1 kcal/mol; ΔE -63.7 ± 2.1 kcal/mol  (ring opening)
  N=[N+]1[C]O[C-]1C#CN=S   barrier 26.3 ± 2.1 kcal/mol; ΔE -15.2 ± 2.1 kcal/mol  (ring opening)

From COC(O)(CC(F)(F)F)c1ccc(Cl)cc1
  CC(F)(F)F.COC(=O)c1ccc(Cl)cc1   barrier 69.9 ± 1.1 kcal/mol; ΔE -8.9 ± 1.1 kcal/mol

From CCCC(O)(S)OC
  CCCC(=O)OC.S   barrier 29.9 ± 0.6 kcal/mol; ΔE -7.8 ± 0.6 kcal/mol  (loss of hydrogen sulfide)
  CCCC(O)=S.CO   barrier 32.5 ± 0.6 kcal/mol; ΔE 5.3 ± 0.6 kcal/mol  (loss of methanol)
  CCCC(=S)OC.O   barrier 37.2 ± 0.6 kcal/mol; ΔE 0.8 ± 0.6 kcal/mol  (loss of water)
  CCCC(=O)S.CO   barrier 42.8 ± 0.6 kcal/mol; ΔE 3.0 ± 0.6 kcal/mol  (loss of methanol)
  CC/C=C(\S)OC.O   barrier 66.5 ± 0.6 kcal/mol; ΔE 17.4 ± 0.6 kcal/mol  (loss of water)

From C=C(CO)C1=C(C)CC[SiH2]1
  C=C1CC[SiH2]/C1=C(/C)CO   barrier 40.7 ± 0.7 kcal/mol; ΔE 2.7 ± 0.7 kcal/mol  ([1,5] hydrogen shift)
  C=C1CO[C@@]2(C)CC[SiH2][C@H]12   barrier 67.3 ± 0.7 kcal/mol; ΔE 1.4 ± 0.7 kcal/mol
  C=C1CO[C@@]12[SiH2]CC[C@H]2C   barrier 74.2 ± 0.7 kcal/mol; ΔE 19.0 ± 0.7 kcal/mol

From COC(O)(CC=O)OC
  C=CO.COC(=O)OC   barrier 32.1 ± 0.4 kcal/mol; ΔE 2.6 ± 0.4 kcal/mol
  CO.COC(=O)CC=O   barrier 41.1 ± 0.4 kcal/mol; ΔE 1.7 ± 0.4 kcal/mol  (loss of methanol)
  CO.CO/C(O)=C/C=O   barrier 65.1 ± 0.4 kcal/mol; ΔE 8.2 ± 0.4 kcal/mol  (loss of methanol)
  COC(=CC=O)OC.O   barrier 65.1 ± 0.4 kcal/mol; ΔE 16.0 ± 0.4 kcal/mol  (loss of water)
  COC(O)(/C=C/O)OC   barrier 72.1 ± 0.4 kcal/mol; ΔE 10.6 ± 0.4 kcal/mol  ([1,3] hydrogen shift)
  COC.O=CCC(=O)O   barrier 75.2 ± 0.4 kcal/mol; ΔE 1.5 ± 0.4 kcal/mol

From COC(C)(O)P(C)C
  CC(=O)P(C)C.CO   barrier 42.5 ± 0.6 kcal/mol; ΔE 8.7 ± 0.6 kcal/mol  (loss of methanol)
  COC(C)=O.CPC   barrier 45.2 ± 0.6 kcal/mol; ΔE -2.8 ± 0.6 kcal/mol
  C=C(OC)P(C)C.O   barrier 59.0 ± 0.6 kcal/mol; ΔE 14.5 ± 0.6 kcal/mol  (loss of water)
  COC(C)(C)P(C)O   barrier 59.5 ± 0.6 kcal/mol; ΔE -10.4 ± 0.6 kcal/mol
  C=C(O)P(C)C.CO   barrier 65.2 ± 0.6 kcal/mol; ΔE 19.6 ± 0.6 kcal/mol  (loss of methanol)
  C.COC(=O)P(C)C   barrier 77.9 ± 0.6 kcal/mol; ΔE -6.5 ± 0.6 kcal/mol  (loss of methane)

From C=C1CC(=N)C1.N=COC=O
  N=C1C=C(CC(N)OC=O)C1   barrier 34.6 ± 0.8 kcal/mol; ΔE -25.1 ± 0.8 kcal/mol  (addition)
  C=C1C=C(NC(N)OC=O)C1   barrier 36.1 ± 0.8 kcal/mol; ΔE -20.0 ± 0.8 kcal/mol  (addition)
  N=COC(O)CC1=CC(=N)C1   barrier 36.5 ± 0.8 kcal/mol; ΔE -13.4 ± 0.8 kcal/mol  (addition)

From CC(C)(O)/C=C/O
  CC(C)=CC(O)O   barrier 60.6 ± 0.3 kcal/mol; ΔE -4.5 ± 0.3 kcal/mol  ([1,3] shift of a group)
  CC(C)(O)CC=O   barrier 61.6 ± 0.3 kcal/mol; ΔE -11.6 ± 0.3 kcal/mol  ([1,3] hydrogen shift)
  CC(C)=CC=O.O   barrier 65.0 ± 0.3 kcal/mol; ΔE 1.4 ± 0.3 kcal/mol  (loss of water)
  C=C(C)/C=C/O.O   barrier 65.0 ± 0.3 kcal/mol; ΔE 9.7 ± 0.3 kcal/mol  (loss of water)
  CC(C)=C=CO.O   barrier 73.3 ± 0.3 kcal/mol; ΔE 26.1 ± 0.3 kcal/mol  (loss of water)
  C=CO.CC(C)=O   barrier 75.1 ± 0.3 kcal/mol; ΔE 8.9 ± 0.3 kcal/mol  (loss of acetone)
  CC1(C)OC1CO   barrier 76.1 ± 0.3 kcal/mol; ΔE 10.9 ± 0.3 kcal/mol
  C.CC(=O)/C=C/O   barrier 85.5 ± 0.3 kcal/mol; ΔE 2.5 ± 0.3 kcal/mol  (loss of methane)

From COC(O)COC(F)(F)F
  CO.O=CCOC(F)(F)F   barrier 45.6 ± 0.7 kcal/mol; ΔE 17.5 ± 0.7 kcal/mol  (loss of methanol)
  CO/C=C\OC(F)(F)F.O   barrier 72.3 ± 0.7 kcal/mol; ΔE 22.2 ± 0.7 kcal/mol  (loss of water)
  C=C(O)OC.OC(F)(F)F   barrier 74.5 ± 0.7 kcal/mol; ΔE 10.1 ± 0.7 kcal/mol
  COC(O)CF.O=C(F)F   barrier 75.3 ± 0.7 kcal/mol; ΔE 12.0 ± 0.7 kcal/mol

From CNN(C)C=O.N=C=NP=O
  CN(C=O)[NH+](C)C(=N)/N=P\[O-]   barrier 3.2 ± 0.8 kcal/mol; ΔE -8.2 ± 0.8 kcal/mol  (addition)